Lowest calculated barriers found (gas phase, no zero-point energy; relative to separate molecules; products apart, ions in contact; closed-shell steps only; machine-learned potential)

C=CC1(Cl)CN1
1. C=C[C-](Cl)[NH+]=C; Ea = 37 ± 1 kcal/mol, ΔE = +13 ± 1 kcal/mol  (ring opening)
2. C=CC1=NC1.Cl; Ea = 41 ± 1 kcal/mol, ΔE = +19 ± 1 kcal/mol  (loss of hydrogen chloride)
3. ClC1=CCNC1; Ea = 48 ± 2 kcal/mol, ΔE = -20 ± 1 kcal/mol  ([1,3] shift of a group)
4. C=CC(=N)CCl; Ea = 52 ± 1 kcal/mol, ΔE = -18 ± 1 kcal/mol
5. Cl[C@H]1C[C@@]12CN2; Ea = 61 ± 1 kcal/mol, ΔE = +17 ± 1 kcal/mol
6. C=C/C(Cl)=N/C; Ea = 62 ± 1 kcal/mol, ΔE = -19 ± 1 kcal/mol

* * *

O=CCS(=O)[O-]
1. C=COS(=O)[O-]; Ea = 17 ± 1 kcal/mol, ΔE = -1 ± 1 kcal/mol  ([1,3] shift of a group)
2. O=S(O)/C=C/[O-]; Ea = 36 ± 1 kcal/mol, ΔE = +15 ± 1 kcal/mol  ([1,3] hydrogen shift)
3. C=S=O.O=C[O-]; Ea = 42 ± 1 kcal/mol, ΔE = +17 ± 1 kcal/mol
4. O=S([O-])/C=C\O; Ea = 68 ± 1 kcal/mol, ΔE = +6 ± 1 kcal/mol  ([1,3] hydrogen shift)
5. C=C([O-])S(=O)O; Ea = 83 ± 2 kcal/mol, ΔE = +9 ± 1 kcal/mol

* * *

CC#CCC(=S)C(C)(C)C
1. Cc1ccc(C(C)(C)C)s1; Ea = 39 ± 1 kcal/mol, ΔE = -50 ± 1 kcal/mol
2. CC1=C=CC(C(C)(C)C)S1; Ea = 46 ± 1 kcal/mol, ΔE = +22 ± 1 kcal/mol
3. CC#C/C=C(\S)C(C)(C)C; Ea = 58 ± 1 kcal/mol, ΔE = -5 ± 1 kcal/mol  ([1,3] hydrogen shift)
4. CC1=C(C(C)(C)C)CC1=S; Ea = 83 ± 1 kcal/mol, ΔE = -16 ± 1 kcal/mol

* * *

CC(=S)C(F)(F)F
1. C=C(S)C(F)(F)F; Ea = 62 ± 1 kcal/mol, ΔE = +1 ± 1 kcal/mol  ([1,3] hydrogen shift)
2. CC1(F)SC1(F)F; Ea = 71 ± 1 kcal/mol, ΔE = +15 ± 1 kcal/mol
3. CC(SF)=C(F)F; Ea = 76 ± 1 kcal/mol, ΔE = +29 ± 1 kcal/mol  ([1,3] shift of a group)
4. C=C1SC1(F)F.F; Ea = 78 ± 1 kcal/mol, ΔE = +36 ± 1 kcal/mol  (loss of hydrogen fluoride)
5. CC(F)(F)C(F)=S; Ea = 124 ± 1 kcal/mol, ΔE = +5 ± 1 kcal/mol

* * *

O=[N+]([O-])/C=C/CO.[CH2-][S+](C)C
1. C=O.CSC.O=N/C=C/CO; Ea = 19 ± 1 kcal/mol, ΔE = -37 ± 1 kcal/mol  (loss of formaldehyde)
2. C=S(C)(C)=O.O=N/C=C/CO; Ea = 54 ± 2 kcal/mol, ΔE = 0 ± 1 kcal/mol  (substitution at oxygen)

* * *

[SiH3]CC(=S)Br
1. C=C(Br)S[SiH3]; Ea = 33 ± 1 kcal/mol, ΔE = -5 ± 1 kcal/mol  ([1,3] shift of a group)
2. C=C=S.[SiH3]Br; Ea = 33 ± 1 kcal/mol, ΔE = +3 ± 1 kcal/mol
3. Br.[SiH3]C=C=S; Ea = 38 ± 1 kcal/mol, ΔE = +19 ± 1 kcal/mol  (loss of hydrogen bromide)
4. SC1(Br)C[SiH2]1; Ea = 52 ± 1 kcal/mol, ΔE = +16 ± 1 kcal/mol
5. BrC1C[SiH2]S1; Ea = 54 ± 1 kcal/mol, ΔE = -21 ± 1 kcal/mol
6. [SiH3]/C=C(\S)Br; Ea = 56 ± 1 kcal/mol, ΔE = +7 ± 1 kcal/mol  ([1,3] hydrogen shift)